Lowest calculated barriers found (electronic energies, gas phase; relative to the pair in contact; products in contact; ±3 kJ/mol)

reaction, barrier, reaction energy (kJ/mol)
C=[O+]C.COC(C)Br>>C/C=[O+]/C.C=O.CBr,58,-33
C=[O+]C.COC(C)Br>>C=O.CC(Br)[O+](C)C,64,-10
BrCCBr.C=[O+]C>>C[O+](CBr)CCBr,165,2
CC(=O)C(C)Br.O=N[O-]>>CC(=O)C(C)ON=O.[Br-],45,-42
CC(=O)C(C)Br.O=N[O-]>>C=CC(C)=O.O=NO.[Br-],107,-14
CC(Br)CC#N.O=N[O-]>>CC(CC#N)ON=O.[Br-],76,-57
CC(Br)CC#N.O=N[O-]>>C=CCC#N.O=NO.[Br-],120,30
CC(Br)CC#N.O=N[O-]>>C=CBr.CC#N.O=N[O-],316,107
CCBr.O=N[O-]>>CC[N+](=O)[O-].[Br-],40,-91
CCBr.O=N[O-]>>CCON=O.[Br-],44,-65
CCBr.O=N[O-]>>C=C.O=NO.[Br-],95,19
CC(Br)c1ccc(Cl)cc1.O=[N+]=O>>C[C@H](Br)C1=C[C@H]2C(Cl)=C[C@@H]1O[N+]2=O,52,18